[1,5] hydrogen shift, calculated (gas phase, no zero-point energy; closed-shell steps only; ±0.6 kcal/mol)

barrier, reaction energy in kcal/mol
C=C/C(C)=C(\F)C(=C)C>>C=CC(=C)C(F)=C(C)C  39  2
CCC1=NNCN=C1>>CCC1=CN=CNN1  54  7
CC1=NC=C(F)C1>>C=C1CC(F)C=N1  74  1
CO/C(C1=COC1)=C(\C)S>>COC(C(C)=S)=C1COC1  27  -2
O=C1OCPC=C1C#CO>>O=C=C=C1CPCOC1=O  68  -13
CC(=O)/C(O)=C(/N)O>>C/C(O)=C(/O)C(=N)O  87  11
N/C(C#CF)=C1\C=NCC1>>NC(=C=CF)C1=CCN=C1  35  -16
C1=CC2CSCNN2C=C1>>C1=CCN2NCSCC2=C1  56  3
CC1=CC=C(N)CO1>>CC1C=CC(=N)CO1  73  2
C=COC/C=C/C#CC>>C=C=C=CCCOC=C  76  12
CC(=O)C1=C(C)NC1>>CC1=NC/C1=C(\C)O  79  6
O=NC1=NNN1>>O/N=C1/N=NN1  77  -17
CC1=CC=C(N)CO1>>C=C1C=CC(N)CO1  75  7
C#C/C(F)=C1/CCCC1C>>C=C=C(F)C1=C(C)CCC1  46  -2
CC1=C(C#CO)C1>>CC1=CC1=C=CO  74  -3
C/C=N\C=N\O>>C=C/N=C\NO  33  9
C#C/C(F)=C1/CCCC1C>>C=C=C(F)C1=CCCC1C  77  -1